Computed reactions and their energies (electronic energies, gas phase; relative to separate molecules; products apart, ions in contact; closed-shell steps only)

reactant: C=[C:1]=CC(O)=[O:2].C[NH2:3]
product: C=[C:1](C=C(O)[OH:2])[NH:3]C
bonds: broken N3–H4; formed C1–N3, O2–H4
reaction energy: -79 ± 2 kJ/mol

reactant: C=C=C[C:1](O)=[O:2].C[NH2:3]
product: C=C=C[C:1](O)([OH:2])[NH:3]C
bonds: broken N3–H4; formed C1–N3, O2–H4
reaction energy: 6 ± 2 kJ/mol

reactant: C=N[C:1]1(CC)C(C)=C[NH:2]1
product: C=N/[C:1](CC)=C(\C)C=[NH:2]
bonds: broken C1–N2
reaction energy: -68 ± 3 kJ/mol

reactant: C=N[C:1]1(CC)C(C)=C[NH:2]1
product: C=N/[C:1](CC)=C(/C)C=[NH:2]
bonds: broken C1–N2
reaction energy: -69 ± 3 kJ/mol

reactant: CCC1([N:2]=[CH2:1])[NH:3]C=[C:4]1C
product: CC[C@]12[N:2]([CH3:1])[C@@:4]1(C)C=[N:3]2
bonds: broken N3–H5; formed C1–H5, N2–C4
reaction energy: 88 ± 3 kJ/mol

reactant: C=N[C:1]1([CH2:2][CH3:3])N[CH:4]=C1C
product: C=N[C:1]1=C(C)[CH2:4]N1.[CH2:2]=[CH2:3]
bonds: broken C1–C2, C3–H5; formed C4–H5
reaction energy: 108 ± 3 kJ/mol

reactant: C=NC1(CC)[NH:1][CH:2]=[C:3]1C
product: C=N[C@]1(CC)[N:1]2[CH2:2][C@@:3]12C
bonds: broken N1–H4; formed N1–C3, C2–H4
reaction energy: 59 ± 3 kJ/mol

reactant: C=N[C:1]1([CH2:2]C)C(C)=C[NH:3]1
product: C=N[C:1]1=C(C)C=[N:3]1.C[CH3:2]
bonds: broken C1–C2, N3–H4; formed C2–H4
reaction energy: 187 ± 3 kJ/mol

reactant: C[CH:1]([OH:2])[N+:3](=O)[O-:4]
product: C[CH:1]=[O:2].O=[N:3][OH:4]
bonds: broken C1–N3, O2–H5; formed O4–H5
reaction energy: 50 ± 2 kJ/mol

reactant: O=[N+:3]([CH:1](O)[CH3:2])[O-:4]
product: O=[N:3][OH:4].O[CH:1]=[CH2:2]
bonds: broken C1–N3, C2–H5; formed O4–H5
reaction energy: 89 ± 2 kJ/mol

reactant: C[CH:1](O)[N+:2]([O-])=[O:3]
product: C[CH:1](O)[O:3][N:2]=O
bonds: broken C1–N2; formed C1–O3
reaction energy: -3 ± 2 kJ/mol

reactant: C[CH:1](O)[N+:2](=O)[O-:3]
product: C[C:1]O.O=[N:2][OH:3]
bonds: broken C1–N2, C1–H4; formed O3–H4
reaction energy: 263 ± 2 kJ/mol

reactant: C[CH:1](O)[N+]([O-])=[O:2]
product: C/[C:1](O)=[N+](/[O-])[OH:2]
bonds: broken C1–H3; formed O2–H3
reaction energy: 40 ± 2 kJ/mol

reactant: C=[C:2]=[CH:1]c1ccc(N)cc1.[OH2:3]
product: C=[C:2]([CH2:1]c1ccc(N)cc1)[OH:3]
bonds: broken O3–H4; formed C1–H4, C2–O3
reaction energy: -111 ± 3 kJ/mol

reactant: Nc1ccc(C=[C:1]=[CH2:2])cc1.[OH2:3]
product: Nc1ccc(/C=[CH:1]/[CH2:2][OH:3])cc1
bonds: broken O3–H4; formed C1–H4, C2–O3
reaction energy: -93 ± 3 kJ/mol

reactant: COC(=O)[CH:1]=C=[CH2:2].[CH:3]#[N:4]
product: COC(=O)[C:1]#C[CH2:2][CH:3]=[NH:4]
bonds: broken C1–H5; formed C2–C3, H5–N4
reaction energy: -20 ± 3 kJ/mol

reactant: COC(=O)[CH:1]=C=[CH2:2].[CH:3]#[N:4]
product: COC(=O)[CH:1](C#[CH:2])[N:4]=[CH2:3]
bonds: broken C2–H5; formed C1–N4, H5–C3
reaction energy: 23 ± 3 kJ/mol

reactant: O=C(C=[C:1]=[CH2:2])O[CH3:3].[CH:4]#[N:5]
product: O=C1/C=[CH:1]/[CH2:2]/[N:5]=[CH:4]\[CH2:3]O1
bonds: broken C3–H6; formed C1–H6, C2–N5, C3–C4
reaction energy: 9 ± 3 kJ/mol

reactant: O=C(C=[C:1]=[CH2:2])O[CH3:3].[CH:4]#[N:5]
product: O=C1C=[C:1]([CH2:2][N:5]=[CH2:4])[CH2:3]O1
bonds: broken C3–H6; formed C1–C3, C2–N5, H6–C4
reaction energy: -143 ± 3 kJ/mol

reactant: O=C1O/C(=[O+:1]\[CH2:2][O:3][CH3:4])C=C1c1ccc(Cl)cc1
product: O=C1O/C(=[O+:1]\[CH3:4])C=C1c1ccc(Cl)cc1.[CH2:2]=[O:3]
bonds: broken O1–C2, O3–C4; formed O1–C4
reaction energy: 21 ± 5 kJ/mol

reactant: O=C1C(c2ccc(Cl)cc2)=C/C(=[O+:2]/[CH2:3][O:4][CH3:5])[O:1]1
product: O=C1C(c2ccc(Cl)cc2)=CC(=[O:2])[O+:1]1[CH3:5].[CH2:3]=[O:4]
bonds: broken O2–C3, O4–C5; formed O1–C5
reaction energy: 85 ± 5 kJ/mol

reactant: C[CH:3](C(CN)=[NH:4])[S:2]C#[CH:1]
product: C/[CH:3]=C(/CN)[NH:4][CH:1]=C=[S:2]
bonds: broken S2–C3; formed C1–N4
reaction energy: -4 ± 3 kJ/mol

reactant: N=C(CN)[CH:3]([S:2]C#[CH:1])[CH3:4]
product: C(=[CH2:1])=[S:2].N=C(CN)[CH:3]=[CH2:4]
bonds: broken S2–C3, C4–H5; formed C1–H5
reaction energy: 44 ± 3 kJ/mol

reactant: CC(SC#[CH:1])C(=N)C[NH2:2]
product: CC1S[C][CH2:1][NH:2]CC1=N
bonds: broken N2–H3; formed C1–N2, C1–H3
reaction energy: 67 ± 3 kJ/mol

reactant: CC(S[C:2]#[CH:1])C(CN)=[NH:3]
product: CC1S[C:2](=[CH2:1])[N:3]=C1CN
bonds: broken N3–H4; formed C1–H4, C2–N3
reaction energy: -157 ± 3 kJ/mol

reactant: C[CH:3]([CH:2]1CNCC1=[CH2:1])[CH3:4]
product: C1NC[CH:2]=C1[CH3:1].C[CH:3]=[CH2:4]
bonds: broken C2–C3, C4–H5; formed C1–H5
reaction energy: 91 ± 3 kJ/mol

reactant: CC(C)[CH:4]1C(=[CH2:1])C[NH:2][CH2:3]1
product: CC(C)/[CH:4]=C(/C[N:2]=[CH2:3])[CH3:1]
bonds: broken N2–H5, C3–C4; formed C1–H5
reaction energy: 42 ± 3 kJ/mol

reactant: CC(C)C1C(=[CH2:1])[CH2:2][NH:3][CH2:4]1
product: CC(C)C(C([CH3:1])=[CH2:2])[CH:4]=[NH:3]
bonds: broken C2–N3, C4–H5; formed C1–H5
reaction energy: 9 ± 3 kJ/mol

reactant: CC(C)C1C[NH:3]C[C:2]1=[CH2:1]
product: CC(C)[C@@H]1C[N:3]2C[C@:2]12[CH3:1]
bonds: broken N3–H4; formed C1–H4, C2–N3
reaction energy: 97 ± 3 kJ/mol

reactant: CC(C)C1C[NH:3]C[C:2]1=[CH2:1]
product: CC(C)[C@@H]1C[N:3]2C[C@@:2]12[CH3:1]
bonds: broken N3–H4; formed C1–H4, C2–N3
reaction energy: 101 ± 3 kJ/mol

reactant: CC1=C(CBr)[C:1](=C=O)[CH2:2]1
product: CC(C(CBr)=[C:1]=C=O)=[CH2:2]
bonds: broken C1–C2
reaction energy: 11 ± 3 kJ/mol

reactant: O=C=C1CC([CH3:1])=C1[CH2:2][Br:3]
product: O=C=C1CC(=[CH2:1])C1=[CH2:2].[BrH:3]
bonds: broken C1–H4, C2–Br3; formed Br3–H4
reaction energy: 82 ± 3 kJ/mol

reactant: CC1=C([CH2:1][Br:2])C(=C=O)[CH2:3]1
product: CC1=[CH:3]C(=C=O)C1=[CH2:1].[BrH:2]
bonds: broken C1–Br2, C3–H4; formed Br2–H4
reaction energy: 89 ± 3 kJ/mol

reactant: CC1=C(CBr)[C:1](=[C:2]=O)[CH2:3]1
product: CC1=C(CBr)[C@@H:1]2[C:2](=O)[C@H:3]12
bonds: broken C3–H4; formed C1–H4, C2–C3
reaction energy: 86 ± 3 kJ/mol

reactant: CC1=[C:1]([CH2:2]Br)[C:3](=C=[O:4])C1
product: CC(C[C:3]#C[OH:4])=[C:1]=[CH:2]Br
bonds: broken C1–C3, C2–H5; formed O4–H5
reaction energy: 158 ± 3 kJ/mol

reactant: O=[C:2]=C1CC([CH3:1])=C1CBr
product: O=[CH:2]C1=C(CBr)C(=[CH2:1])C1
bonds: broken C1–H3; formed C2–H3
reaction energy: -9 ± 3 kJ/mol

reactant: C=CCC=[C:1]=[CH2:2].[BrH:3]
product: C=CC/C=[CH:1]\[CH2:2][Br:3]
bonds: broken Br3–H4; formed C1–H4, C2–Br3
reaction energy: -130 ± 2 kJ/mol

reactant: C=CC[CH:1]=[C:2]=C.[BrH:3]
product: C=CC[CH:1]([CH:2]=C)[Br:3]
bonds: broken Br3–H4; formed C1–Br3, C2–H4
reaction energy: -135 ± 2 kJ/mol

reactant: C=C=CC[CH:1]=[CH2:2].[BrH:3]
product: C=C=CC[CH:1]([CH3:2])[Br:3]
bonds: broken Br3–H4; formed C1–Br3, C2–H4
reaction energy: -100 ± 2 kJ/mol

reactant: C=CC[CH:1]=[C:2]=C.[BrH:3]
product: C=CC[CH2:1][C:2](=C)[Br:3]
bonds: broken Br3–H4; formed C1–H4, C2–Br3
reaction energy: -135 ± 2 kJ/mol

reactant: C=C=CC[CH:1]=[CH2:2].[BrH:3]
product: C=C=CC[CH2:1][CH2:2][Br:3]
bonds: broken Br3–H4; formed C1–H4, C2–Br3
reaction energy: -92 ± 2 kJ/mol

reactant: C=[C:2]=[CH:1]SC.CO/[CH:4]=C/C=[CH2:3]
product: C=[C:2]1[C@@H:1](SC)[C@@H:4](OC)C=C[CH2:3]1
bonds: formed C1–C4, C2–C3
reaction energy: -213 ± 3 kJ/mol

reactant: C=C=[CH:1]SC.CO/[CH:3]=C/C=[CH2:2]
product: C=C=[C:1](SC)[CH:3](/C=C\[CH3:2])OC
bonds: broken C1–H4; formed C1–C3, H4–C2
reaction energy: -80 ± 3 kJ/mol

reactant: C=C=CN[C:1](C)=[O:2].[ClH:3]
product: C=C=CN[C:1](C)([OH:2])[Cl:3]
bonds: broken Cl3–H4; formed C1–Cl3, O2–H4
reaction energy: 25 ± 2 kJ/mol

reactant: C=[C:2]=[CH:1]NC(C)=O.[ClH:3]
product: C=[C:2]([CH2:1]NC(C)=O)[Cl:3]
bonds: broken Cl3–H4; formed C1–H4, C2–Cl3
reaction energy: -124 ± 2 kJ/mol